Lowest calculated barriers found (electronic energies, gas phase; products apart; closed-shell steps only; from a machine-learned potential)

{
 "reactant": "C=CC(C)/C(CC)=N/C",
 "reactions_kcal_mol": [
  {
   "product": "C=C/C(C)=C(/CC)NC",
   "reaction_energy": 0.0,
   "barrier": 60.6,
   "error": 0.6,
   "type": "[1,3] hydrogen shift"
  },
  {
   "product": "C=NC1(CC)[C@H](C)[C@H]1C",
   "reaction_energy": 6.3,
   "barrier": 64.3,
   "error": 0.7
  },
  {
   "product": "C/N=C1/[C@@H](C)CC[C@H]1C",
   "reaction_energy": -20.2,
   "barrier": 71.0,
   "error": 2.1
  },
  {
   "product": "CC/C(=N\\C)[C@H]1C[C@H]1C",
   "reaction_energy": 3.3,
   "barrier": 81.7,
   "error": 2.1
  },
  {
   "product": "CCC1=C(C)C(C)N1C",
   "reaction_energy": 7.5,
   "barrier": 81.8,
   "error": 0.6
  },
  {
   "product": "C.C=CC(C)C(=C)N=C",
   "reaction_energy": 20.3,
   "barrier": 82.7,
   "error": 0.7,
   "type": "loss of methane"
  }
 ]
}